Computed activation energies (gas phase, no zero-point energy; closed-shell steps only)

**NO[C@H]1[C@@H](Br)C=N[C@@H]1Cl**
- Cl[C@H]1N[C@@H]2NO[C@H]1[C@H]2Br: barrier 196 ± 3 kJ/mol
- Br.NOC1C=CN=C1Cl: barrier 197 ± 3 kJ/mol  (loss of hydrogen bromide)
- Cl.NOC1=CN=CC1Br: barrier 246 ± 3 kJ/mol  (loss of hydrogen chloride)

* * *

**C/C=C\C(CC(=O)N=O)=N\C**
- C=C/C=C(/CC(=O)N=O)NC: barrier 121 ± 9 kJ/mol  ([1,5] hydrogen shift)
- C=C(O)N=O.CC=C=C=NC: barrier 226 ± 9 kJ/mol
- C=NC(=C)/C=C\C.O=CN=O: barrier 248 ± 9 kJ/mol
- C\C=C/C(/C=C(\O)N=O)=N/C: barrier 286 ± 9 kJ/mol  ([1,3] hydrogen shift)

* * *

**COCC#CC#CC(C)S**
- C=C=CC#CC(C)S.C=O: barrier 215 ± 3 kJ/mol  (loss of formaldehyde)
- COCC=C=C=C1SC1C: barrier 230 ± 3 kJ/mol

* * *

**C/C=C(/CC)C(=S)NC**
- C=[NH+]C([S-])=C(CC)CC: barrier 243 ± 3 kJ/mol  ([1,5] hydrogen shift)
- CCC1(CC)S/C1=N\C: barrier 247 ± 3 kJ/mol

* * *

**C=C[C@H]1ON2C[C@H]12**
- C1=NC1.C=CC=O: barrier 163 ± 9 kJ/mol  (retro-[2+2] cycloaddition)

* * *

**C=CCC(=C)/C(C)=C/N**
- C=C1C[C@H](C)[C@H](N)C1=C: barrier 213 ± 3 kJ/mol
- CC1=C2CC(C2)CC1N: barrier 270 ± 3 kJ/mol
- C#C/C(C)=C/N.C=CC: barrier 301 ± 3 kJ/mol  (loss of propene)
- C=CC/C(C)=C(\C)C=N: barrier 306 ± 3 kJ/mol  ([1,5] hydrogen shift)

* * *

**CC1CC(=O)NO1**
- CC1CC(O)=NO1: barrier 223 ± 2 kJ/mol  ([1,3] hydrogen shift)
- C=CCC(=O)NO: barrier 262 ± 2 kJ/mol
- C/C=C/C(=O)NO: barrier 301 ± 2 kJ/mol
- CC1C=C(O)NO1: barrier 327 ± 2 kJ/mol  ([1,3] hydrogen shift)
- CC(C=C=O)ON: barrier 341 ± 2 kJ/mol
- C=CONC(=C)O: barrier 355 ± 2 kJ/mol
- C[C-]1CC(=O)[NH2+]O1: barrier 365 ± 2 kJ/mol  (hydrogen shift)

* * *

**NC#C[C@H]1N[C@H]1O**
- NC=C=CNC=O: barrier 115 ± 2 kJ/mol
- NC#CC(N)C=O: barrier 243 ± 9 kJ/mol
- NC#CC1C=N1.O: barrier 284 ± 2 kJ/mol  (loss of water)
- N=CC=C=C(N)O: barrier 302 ± 2 kJ/mol